Easiest reactions found, calculated (electronic energies, gas phase; relative to separate molecules; products apart, ions in contact; closed-shell steps only)

Start: C=C=C1ONC=C1C(C)F

| product | barrier (kJ/mol) | reaction energy (kJ/mol) |
|---|---|---|
| C=C1C(=O)[C@@]1(C=N)[C@H](C)F | 111 ± 9 | -68 ± 3 |
| C=Cc1oncc1C(C)F | 281 ± 3 | -193 ± 3 |

* * *

Start: Cl[C@@]12CN[C@@H]1P2

| product | barrier (kJ/mol) | reaction energy (kJ/mol) |
|---|---|---|
| P=C1CNC1Cl | 121 ± 2 | -16 ± 2 |
| ClC1=[PH]=CNC1 | 145 ± 9 | 102 ± 9 |
| NCC1(Cl)C=P1 | 170 ± 2 | -30 ± 2 |
| PC1(Cl)C=NC1 | 228 ± 2 | -19 ± 2 |
| Cl[C@H]1P[C@@]12CN2 | 341 ± 2 | 30 ± 2 |

* * *

Start: CNC(C)/C(Br)=C\S

| product | barrier (kJ/mol) | reaction energy (kJ/mol) |
|---|---|---|
| CN[C@@H](C)[C@H](Br)C=S | 240 ± 2 | -1 ± 2 |
| C.CN/C=C(/Br)C=S | 243 ± 2 | 19 ± 2 |
| C.CN/C=C(\Br)C=S | 281 ± 2 | 27 ± 2 |

* * *

Start: CC#Cc1sc(C)cc1C

| product | barrier (kJ/mol) | reaction energy (kJ/mol) |
|---|---|---|
| C=c1cc(C)sc1=C=CC | 222 ± 3 | 69 ± 3 |
| C=C=C=C=C(C)/C=C(/C)S | 396 ± 3 | 234 ± 3 |

* * *

Start: BC1CCOC1=C(C)C

| product | barrier (kJ/mol) | reaction energy (kJ/mol) |
|---|---|---|
| B/C=C(\OC=C)C(C)C | 314 ± 9 | 50 ± 3 |

* * *

Start: C[C@@H]1C(C)(C)CS[C@@]1(C)OF

| product | barrier (kJ/mol) | reaction energy (kJ/mol) |
|---|---|---|
| C[C@@H]1C(C)(C)CSO[C@@]1(C)F | 56 ± 4 | -266 ± 3 |
| CC1=[S+]CC(C)(C)C(C)O1.[F-] | 212 ± 9 | -76 ± 3 |
| C=C1SCC(C)(C)C1C.OF | 236 ± 3 | 88 ± 3 |

* * *

Start: C=CN1NCC1N(C)C

| product | barrier (kJ/mol) | reaction energy (kJ/mol) |
|---|---|---|
| C=CN([CH-][NH+](C)C)N=C | 319 ± 3 | 177 ± 3 |

* * *

Start: CP/C=C(\O)F.N=NC1OCO1

| product | barrier (kJ/mol) | reaction energy (kJ/mol) |
|---|---|---|
| CPC(NNC1OCO1)C(=O)F | 57 ± 4 | -158 ± 4 |
| C/P=C/C(=O)F.N/N=C\OCO | 83 ± 4 | -156 ± 4 |
| CP[C@@H](NN=C1OCO1)[C@@H](O)F | 187 ± 4 | -121 ± 4 |

* * *

Start: C#CC(C)(C)C(C)(N)O

| product | barrier (kJ/mol) | reaction energy (kJ/mol) |
|---|---|---|
| C#CC(C)(C)C(C)=O.N | 168 ± 3 | 37 ± 3 |
| C=C=C(C)C.CC(N)=O | 181 ± 3 | -11 ± 3 |
| C=C=C(C)C.CC(=N)O | 212 ± 3 | 33 ± 3 |
| C#CC(C)(C)C(C)=N.O | 245 ± 3 | 58 ± 3 |
| C#CC(C)(C)C(=C)N.O | 254 ± 3 | 72 ± 3 |
| C#CC(C)C.CC(N)=O | 302 ± 3 | -2 ± 3 |
| C=C1OC(C)(N)C1(C)C | 318 ± 3 | -52 ± 3 |
| C.C#CC(C)(C)C(N)=O | 322 ± 3 | -18 ± 3 |

* * *

Start: CNN=C=C(F)CCS

| product | barrier (kJ/mol) | reaction energy (kJ/mol) |
|---|---|---|
| CN/N=C\C1(F)CCS1 | 109 ± 3 | -84 ± 3 |
| C=N.N#CC(F)CCS | 128 ± 3 | -115 ± 3 |
| C/N=N/[C]C(F)CCS | 183 ± 3 | 19 ± 3 |
| C/N=N/C=C(\F)CCS | 190 ± 3 | -74 ± 3 |
| C/N=N/C#CCCS.F | 192 ± 3 | 64 ± 3 |
| CNNC1=C(F)CCS1 | 227 ± 3 | -94 ± 3 |

* * *

Start: C=C(C)C1(OOC)C=CO1

| product | barrier (kJ/mol) | reaction energy (kJ/mol) |
|---|---|---|
| C=C(C)/C(=C\C=O)OOC | 64 ± 2 | -107 ± 2 |
| C=C(C)/C(=C/C=O)OOC | 86 ± 2 | -102 ± 2 |
| C#C.C=C(C)C(=O)OOC | 257 ± 2 | 6 ± 2 |

* * *

Start: N/C=C1/OCCCS1

| product | barrier (kJ/mol) | reaction energy (kJ/mol) |
|---|---|---|
| C=CCSC(=O)CN | 232 ± 3 | -21 ± 2 |
| C=CCOC(=S)CN | 252 ± 2 | 36 ± 2 |
| N=CC1OCCCS1 | 283 ± 2 | 5 ± 2 |
| N[C@@H]1O[C@@]12CCCS2 | 299 ± 3 | -2 ± 2 |
| N/[C-]=C1/[OH+]CCCS1 | 310 ± 2 | 308 ± 2 |